[1,6] hydrogen shift: 5 computed examples (electronic energies, gas phase; closed-shell steps only)

(barrier, reaction energy; kcal/mol)
- C=C=C=C(NO)C(C)C → CC#C/C(=[NH+]\[O-])C(C)C: 31.3 ± 0.7, -14.2 ± 0.6
- CC#CCC(=O)OCS(C)=O → CC#C/C=C(/[O-])OC[S+](C)O: 42.6 ± 0.8, 37.4 ± 0.8
- CS(=O)CC(=O)OCC#N → C[S+](O)CC(=O)O[CH-]C#N: 50.9 ± 0.8, 46.8 ± 0.7
- N#CCC(=O)OCC(N)=O → N#C/C=C(/[O-])OCC(=[NH2+])O: 51.4 ± 0.7, 46.8 ± 0.7
- O=C(C[N+](=O)[O-])OCS → O=C(CN([O-])O)OC=[SH+]: 72.0 ± 2.1, 57.2 ± 2.1